Computed reactions, easiest found (electronic energies, gas phase; relative to separate molecules; products apart, ions in contact; closed-shell steps only; from a machine-learned potential)

CCC(C)(C)O[SiH2]C
→ C=C(C)CC.C[SiH2]O: Ea = 61.5 ± 0.6 kcal/mol, reaction energy 15.9 ± 0.6 kcal/mol
→ CC=C(C)C.C[SiH2]O: Ea = 62.9 ± 0.6 kcal/mol, reaction energy 14.9 ± 0.6 kcal/mol
→ C.CC1(C)CC[SiH2]O1: Ea = 79.7 ± 0.6 kcal/mol, reaction energy 6.7 ± 0.6 kcal/mol  (loss of methane)
→ C.CC/C(C)=[O+]\[SiH-]C: Ea = 91.2 ± 0.6 kcal/mol, reaction energy 66.5 ± 0.6 kcal/mol  (loss of methane)
→ CC.C[SiH-][O+]=C(C)C: Ea = 95.0 ± 0.6 kcal/mol, reaction energy 67.6 ± 0.6 kcal/mol  (loss of ethane)

CC(CO)N=S.C[C@@H]1C(=N)[C@H]1S
→ CC1=C(NSN[C@@H](C)CO)[C@H]1S: Ea = 28.5 ± 2.2 kcal/mol, reaction energy -24.6 ± 2.2 kcal/mol  (addition)

C1CNCCOC1
→ C=CCNCCO: Ea = 70.2 ± 0.5 kcal/mol, reaction energy 7.7 ± 0.5 kcal/mol
→ [CH-]1C[NH2+]CCCO1: Ea = 70.9 ± 0.5 kcal/mol, reaction energy 68.9 ± 0.5 kcal/mol  (hydrogen shift)
→ C=CNCCCO: Ea = 73.9 ± 0.5 kcal/mol, reaction energy 3.3 ± 0.5 kcal/mol
→ CC1CNCCO1: Ea = 100.7 ± 0.5 kcal/mol, reaction energy -7.8 ± 0.5 kcal/mol
→ C=NCCCOC: Ea = 101.8 ± 0.5 kcal/mol, reaction energy 12.8 ± 0.5 kcal/mol
→ C=NCCOCC: Ea = 104.3 ± 0.5 kcal/mol, reaction energy 12.2 ± 0.5 kcal/mol

C/[N+](=C/CF)CN
→ CN(/C=C/F)C[NH3+]: Ea = 29.5 ± 0.5 kcal/mol, reaction energy 12.0 ± 0.5 kcal/mol  ([1,5] hydrogen shift)
→ C=C[N+](=C)CN.F: Ea = 97.6 ± 0.5 kcal/mol, reaction energy 6.2 ± 0.5 kcal/mol  (loss of hydrogen fluoride)

[O-][N+]#CCF
→ ON=C=CF: Ea = 66.9 ± 0.4 kcal/mol, reaction energy 11.7 ± 0.3 kcal/mol  ([1,4] hydrogen shift)
→ O=N/C=C\F: Ea = 66.9 ± 0.4 kcal/mol, reaction energy 5.4 ± 0.4 kcal/mol  ([1,2] hydrogen shift)
→ C=C=[N+]([O-])F: Ea = 81.7 ± 0.5 kcal/mol, reaction energy 57.5 ± 0.3 kcal/mol  ([1,3] shift of a group)
→ [C-]#[N+]OCF: Ea = 92.5 ± 0.4 kcal/mol, reaction energy 17.3 ± 0.3 kcal/mol  ([1,3] shift of a group)

C=CCC(C)CNC
→ C[C@@H]1C[C@@H](C)N(C)C1: Ea = 53.0 ± 0.6 kcal/mol, reaction energy -16.9 ± 0.6 kcal/mol
→ CCCC(C)/C=N/C: Ea = 55.7 ± 0.6 kcal/mol, reaction energy -9.4 ± 0.6 kcal/mol
→ C/C=C/NC.C=CC: Ea = 57.7 ± 0.6 kcal/mol, reaction energy 19.1 ± 0.6 kcal/mol  (loss of propene)
→ CC1CCCN(C)C1: Ea = 60.1 ± 0.6 kcal/mol, reaction energy -19.7 ± 0.6 kcal/mol
→ C=CC.C=CCNC: Ea = 62.5 ± 0.6 kcal/mol, reaction energy 24.6 ± 0.6 kcal/mol  (loss of propene)
→ CNCC(C)C1CC1: Ea = 77.7 ± 2.1 kcal/mol, reaction energy 5.6 ± 0.6 kcal/mol
→ C[C@@H]1CNC[C@@H](C)C1: Ea = 85.0 ± 0.6 kcal/mol, reaction energy -23.4 ± 0.6 kcal/mol

C=NC(=C)/C(=C\C)SCS
→ C=C1NCSCS/C1=C/C: Ea = 32.3 ± 0.7 kcal/mol, reaction energy -19.3 ± 0.7 kcal/mol
→ C=NC1(C)SCS/C1=C/C: Ea = 34.0 ± 0.8 kcal/mol, reaction energy -17.8 ± 0.7 kcal/mol
→ C=NC(=C)C(=S)CC.C=S: Ea = 34.5 ± 0.7 kcal/mol, reaction energy 20.8 ± 0.7 kcal/mol
→ C=NC1=C(SCS)C(C)C1: Ea = 42.6 ± 0.7 kcal/mol, reaction energy -2.7 ± 0.7 kcal/mol  (ring closure (ring of 4))
→ C/C=C1/SCSCN=C1C: Ea = 47.9 ± 2.2 kcal/mol, reaction energy -23.6 ± 0.7 kcal/mol
→ C=C/C(SCS)=C(/C)N=C: Ea = 57.9 ± 0.7 kcal/mol, reaction energy -3.2 ± 0.7 kcal/mol  ([1,5] hydrogen shift)

CC#CC(C)(N)CN
→ C=N.CC=C=C(C)N: Ea = 51.9 ± 0.6 kcal/mol, reaction energy 23.5 ± 0.6 kcal/mol
→ C#CC.CC(=N)CN: Ea = 69.3 ± 0.6 kcal/mol, reaction energy 18.9 ± 0.6 kcal/mol
→ C/C(N)=C1/CC1(C)N: Ea = 71.5 ± 0.6 kcal/mol, reaction energy 0.5 ± 0.6 kcal/mol
→ C[C@@H]1NC[C@]2(C)[NH2+][C-]12: Ea = 79.1 ± 2.1 kcal/mol, reaction energy 36.0 ± 0.6 kcal/mol
→ CC(N)=C=C(C)CN: Ea = 80.8 ± 2.1 kcal/mol, reaction energy -0.1 ± 0.6 kcal/mol  ([1,3] shift of a group)
→ CC1=CC(C)(N)CN1: Ea = 84.8 ± 0.6 kcal/mol, reaction energy -27.6 ± 0.6 kcal/mol
→ C/C=C1/NC1(C)CN: Ea = 89.9 ± 0.6 kcal/mol, reaction energy 6.9 ± 0.6 kcal/mol
→ C=N.CC#CC(C)N: Ea = 99.2 ± 0.6 kcal/mol, reaction energy 25.2 ± 0.6 kcal/mol